Isomers, calculated energies in kcal/mol (gas phase, no zero-point energy; best shapes found; ±0.6 kcal/mol)

| isomer | energy |
|---|---|
| O=C[C@@H]1CN[C@H](CCl)C1 | 0 |
| NCC(=C\O)/C=C/CCl | 11 |
| NCC(C=O)/C=C/CCl | 13 |

---

| isomer | energy |
|---|---|
| O=C1C2=CC[SiH](Br)SP12 | 0 |
| O=C=C1[C@@H](Br)C[Si@H]2SP12 | 6 |
| O=C=C1P[Si](=S)CC1Br | 11 |